[1,6] hydrogen shift, calculated reaction energy and barrier (gas phase, electronic energies; closed-shell steps only; machine-learned potential)

(reaction energy, barrier; kcal/mol)
CC#CC([SiH3])=C=N → C=C=C=C([SiH3])[C]N: 39.1 ± 0.5, 62.3 ± 0.5
CC/C=C(\C)C=C=NN → CCC/C(C)=C\[C]N=N: 7.5 ± 0.6, 62.4 ± 0.8
COC(=O)/C=C\[O-] → [CH2-]OC(=O)/C=C\O: 48.0 ± 0.3, 64.8 ± 0.3
CC/C=C(\C)C=C=NN → C/C=C/C(C)=C\[C]NN: 22.9 ± 0.6, 66.6 ± 0.7